Calculated reaction energies (gas phase, electronic energies; relative to the pair in contact; products in contact)

COC(=O)C1=CCC1.[C-]#N

| product | reaction energy (kJ/mol) | kind |
|---|---|---|
| CO/C([O-])=C1\CCC1C#N | -47 ± 3 | addition |
| COC([O-])(C#N)C1=CCC1 | 29 ± 3 | addition |
| COC(=O)C1(C#N)[CH-]CC1 | 71 ± 3 | addition |


BrC1=CCC1.O=P([O-])(O)O

| product | reaction energy (kJ/mol) | kind |
|---|---|---|
| O=P([O-])(O)OC1(Br)CCC1 | -73 ± 3 | addition |
| O=P(O)(O)OCC/C=[C-]/Br | 148 ± 3 |  |
| O=P([O-])(O)OCC/C=C/Br | -63 ± 3 |  |


COCC1=CCC1.[Cl-]

| product | reaction energy (kJ/mol) | kind |
|---|---|---|
| C=C1CCC1Cl.C[O-] | 207 ± 2 |  |
| [CH2-]C/C(=C/Cl)COC | 254 ± 2 |  |
| CCl.[O-]CC1=CCC1 | 166 ± 2 | substitution at carbon |
| [CH2-]C/C=C(\Cl)COC | 262 ± 9 |  |
| CCC=C=COC.[Cl-] | 11 ± 2 |  |
| [CH-]=C(CCCl)COC | 208 ± 2 |  |


C1=C(c2ccco2)CC1.[OH-]

| product | reaction energy (kJ/mol) | kind |
|---|---|---|
| O.[c-]1ccoc1C1=CCC1 | -1 ± 2 | hydrogen transfer between molecules |
| OC1CC[C-]1c1ccco1 | -31 ± 2 | addition |
| C1=C(c2ccco2)[CH-]C1.O | 33 ± 2 | hydrogen transfer between molecules |
| OC1C=CO[C-]1C1=CCC1 | 49 ± 2 | addition |